Computed activation energies (gas phase, electronic energies; from a machine-learned potential, ±0.5 kcal/mol)

Start: Sc1[c-][nH+][nH]c1

| product | barrier (kcal/mol) |
|---|---|
| N=C=C(S)C=N | 12 |
| [S-]c1c[nH][nH+]c1 | 29 |
| Sc1cn[nH]c1 | 33 |

* * *

Start: C=CC(=C)C(=C)CC

| product | barrier (kcal/mol) |
|---|---|
| C=CC1=C(CC)CC1 | 41 |
| C=C(CC)C1=CCC1 | 42 |

* * *

Start: CCCC(O)(F)C(C)(C)NC

| product | barrier (kcal/mol) |
|---|---|
| CC/C=C(\O)C(C)(C)NC.F | 44 |